Calculated reactions (gas phase, no zero-point energy; relative to separate molecules; closed-shell steps only)

reaction, barrier (kcal/mol)
CC/N=C1/NS1.N#CC(O)CF >> CCN(C(=N)C(O)CF)C1=NS1  24.3 ± 0.8
CC/N=C1/NS1.N#CC(O)CF >> C/C=N/[C@]1(/N=C/[C@@H](O)CF)NS1  36.5 ± 0.8
CN(O)C(C)(C)CN >> C[NH+]([O-])C(C)(C)CN  43.6 ± 0.6
CN(O)C(C)(C)CN >> C=NC(C)(C)CN.O  59.8 ± 0.6
CN(O)C(C)(C)CN >> C=C(C)CN.CNO  73.9 ± 0.6
CCC(C)/C(=N\C)ON >> CCC(C)/C(=[NH+]\C)O[NH-]  30.3 ± 0.6
CCC(C)/C(=N\C)ON >> C/C=C(\NC)ON.C=C  72.4 ± 0.6
CCC(C)/C(=N\C)ON >> C=N/C(=C/C)ON.CC  84.6 ± 0.6
C[C@H]1O[C@@H]1N >> CC(O)C=N  35.5 ± 0.3
C[C@H]1O[C@@H]1N >> CC(N)C=O  43.5 ± 0.3
C[C@H]1O[C@@H]1N >> C=CC(N)O  62.2 ± 0.3
C[C@H]1O[C@@H]1N >> CCC(N)=O  65.7 ± 2.1
CSNC1CC1.OB1C=CCO1 >> CSN(C1CC1)C1CCOB1O  72.0 ± 0.8
CSNC1CC1.OB1C=CCO1 >> CSNC1(C2CCOB2O)CC1  91.7 ± 1.0
COC(N)(S)CC=N >> CO/C(N)=C/C=N.S  33.2 ± 0.6
COC(N)(S)CC=N >> CO.N=CCC(N)=S  34.8 ± 0.6
COC(N)(S)CC=N >> COC(=S)CC=N.N  36.8 ± 0.6
COC(N)(S)CC=N >> C=CN.COC(N)=S  45.0 ± 0.6
COC(N)(S)CC=N >> C=CN.COC(=N)S  50.4 ± 0.6
COC(N)(S)CC=N >> CO.N=CCC(=N)S  54.6 ± 0.6
C=N/C(N)=C/C(CN)OCC >> CCO[C@H](CN)[C@H]1CN=C1N  35.4 ± 0.8
C=N/C(N)=C/C(CN)OCC >> CCO[C@H](CN)[C@@H]1C(=N)N1C  74.4 ± 2.1
C=N/C(N)=C/C(CN)OCC >> C=N[C@]1(N)C[C@@H](CN)O[C@@H]1C  78.2 ± 0.8
C[C@]12CC[C@H](NC1)O2 >> CC1(O)CCC=NC1  59.2 ± 0.6
C[C@]12CC[C@H](NC1)O2 >> C=C1CCC(O)NC1  73.9 ± 0.6
C[C@]12CC[C@H](NC1)O2 >> CC1=CCC(O)NC1  76.5 ± 0.6
C[C@]12CC[C@H](NC1)O2 >> CC1=CNC(O)CC1  77.7 ± 0.6
C[C@]12CC[C@H](NC1)O2 >> CC1(O)CC=CNC1  85.1 ± 0.6
C[C@]12CC[C@H](NC1)O2 >> C[C@]12CN[C@H](CO1)C2  111.8 ± 0.6
CCO/C(S)=C(\C)N >> CC[OH+]/C([S-])=C(\C)N  39.8 ± 0.6
CCO/C(S)=C(\C)N >> C=C.CC(N)C(=O)S  43.0 ± 0.6
c1ccc(C2C[NH2+]2)cc1 >> C1=CCC(C2CN2)=C[CH+]1  43.4 ± 0.6
c1ccc(C2C[NH2+]2)cc1 >> [NH2+]=CCc1ccccc1  45.8 ± 0.7
c1ccc(C2C[NH2+]2)cc1 >> C1=CC(C2CN2)C=C[CH+]1  55.0 ± 0.6
ClC1SCCC2=CCN21 >> C=CC1=NC(Cl)SCC1  33.9 ± 0.6
ClC1SCCC2=CCN21 >> C=CC1(Cl)CCSC=N1  47.4 ± 0.6
ClC1SCCC2=CCN21 >> Cl[CH-][S+]1CCC2=NCC21  62.0 ± 0.6
ClC1SCCC2=CCN21 >> Cl[C-]1SCCC2=CC[NH+]21  76.7 ± 0.6
ClC1SCCC2=CCN21 >> C#CCCSC(Cl)N=C  77.6 ± 2.1
ClC1SCCC2=CCN21 >> C=CC1=CCN1C(S)Cl  81.5 ± 0.7
ClC1SCCC2=CCN21 >> ClCSCCC1=CC=N1  90.0 ± 2.1
C[C@]12CCSC=C1[C@H]2C#N >> CC1=C2[C@H](C#N)[C@@H]2SCC1  26.1 ± 2.1
C[C@]12CCSC=C1[C@H]2C#N >> CC1=CCSC=C1C=C=N  49.2 ± 0.7
C[C@]12CCSC=C1[C@H]2C#N >> C=C.CC1=C(C=S)C1C#N  59.5 ± 0.7
C[C@]12CCSC=C1[C@H]2C#N >> C=C1CCSC=CC1C#N  62.2 ± 0.8
C[C@]12CCSC=C1[C@H]2C#N >> CC1(C=C=N)C#CSCC1  76.0 ± 0.9
C[C@]12CCSC=C1[C@H]2C#N >> C=C[C@@]1(C)/C(=C\S)[C@H]1C#N  76.2 ± 0.8